Calculated reaction path (electronic energies, gas phase; ±0.7 kcal/mol)

CC1=CN[C@H](F)[C@H]1Cl → CC1=C[C@@H](F)N[C@@H]1Cl ([1,3] shift of a group)

Start (Å)
C -0.4 1.7 1.2
C -0.2 0.6 0.2
C -0.1 0.6 -1.1
N 0.3 -0.6 -1.7
C 0.2 -1.6 -0.6
F -1.1 -2.2 -0.7
C 0.2 -0.8 0.7
Cl 1.9 -0.8 1.3
H -0.6 2.7 0.6
H 0.4 1.9 1.8
H -1.3 1.5 1.8
H -0.3 1.5 -1.8
H -0.1 -0.9 -2.6
H 0.9 -2.4 -0.7
H -0.4 -1.2 1.4

Saddle point (Å), 31.4 kcal/mol above the start
C -0.1 -1.2 -1.7
C -0.2 -0.4 -0.5
C -0.2 -0.9 0.8
N -0.2 0.1 1.7
C -0.2 1.4 1.0
F -1.4 2.0 1.4
C -0.2 1.0 -0.4
Cl 2.6 0.6 0.3
H -0.5 -0.7 -2.6
H 0.9 -1.4 -1.9
H -0.6 -2.1 -1.6
H -0.0 -1.9 1.1
H 0.0 -0.0 2.7
H 0.7 2.0 1.3
H -0.2 1.7 -1.2

Product (Å), -0.8 kcal/mol from the start
C 0.0 -1.1 -1.8
C -0.0 -0.2 -0.5
C 0.3 -0.8 0.8
N -0.0 0.3 1.7
C -0.3 1.5 1.0
F -1.6 2.0 1.4
C -0.4 1.0 -0.4
Cl 2.2 -1.0 0.8
H -0.3 -0.6 -2.6
H 1.0 -1.4 -1.9
H -0.6 -2.0 -1.6
H -0.0 -1.7 1.1
H 0.5 0.4 2.5
H 0.4 2.3 1.2
H -0.7 1.7 -1.2

Changing bonds at start, saddle and product (Å; atoms numbered as listed): C7-Cl8 1.80, 2.87, 3.53; C3-Cl8 3.47, 3.17, 1.84


C[Si](C)(C)C#CCOC(F)(F)F → C=C=C(F)[Si](C)(C)C.O=C(F)F

Start (Å)
C -0.2 0.5 0.0
C 0.2 1.4 -0.7
C 0.6 2.4 -1.6
Si -0.8 -0.9 1.1
C -2.2 -1.7 0.3
C -1.3 -0.1 2.7
C 0.6 -2.0 1.4
O 2.0 2.4 -2.0
C 2.4 1.4 -2.8
F 1.5 1.2 -3.8
F 2.4 0.2 -2.2
F 3.6 1.6 -3.2
H 0.5 3.4 -1.1
H 0.0 2.4 -2.5
H -2.6 -2.5 0.9
H -1.9 -2.2 -0.7
H -3.0 -1.0 0.1
H -1.7 -0.9 3.4
H -0.5 0.4 3.2
H -2.1 0.6 2.6
H 1.0 -2.4 0.4
H 1.5 -1.5 1.9
H 0.3 -2.9 2.0

Saddle point (Å), 63.9 kcal/mol above the start
C -0.2 0.7 -0.1
C -0.3 1.9 -0.5
C 0.0 2.9 -1.2
Si -0.6 -0.9 0.8
C -1.9 -1.7 -0.1
C -1.1 -0.3 2.5
C 1.0 -1.9 1.0
O 2.0 2.3 -1.9
C 2.0 1.1 -2.2
F 1.0 0.7 -3.0
F 1.6 0.2 -0.9
F 3.1 0.4 -2.5
H 0.5 3.8 -0.8
H -0.3 3.1 -2.3
H -2.2 -2.6 0.4
H -1.6 -2.0 -1.1
H -2.8 -1.1 -0.2
H -1.5 -1.1 3.1
H -0.4 0.2 3.0
H -2.0 0.4 2.4
H 1.3 -2.3 -0.0
H 1.8 -1.4 1.4
H 0.7 -2.8 1.6

Product (Å), 16.1 kcal/mol from the start
C 0.2 0.4 -0.4
C 0.0 1.7 -0.2
C -0.2 2.9 -0.1
Si -0.5 -0.9 0.8
C -1.6 -2.1 -0.2
C -1.4 -0.1 2.2
C 1.0 -1.9 1.4
O 2.4 2.4 -2.7
C 2.1 1.5 -3.3
F 1.1 1.2 -4.0
F 0.9 -0.1 -1.4
F 2.9 0.4 -3.4
H 0.5 3.5 0.5
H -1.1 3.4 -0.5
H -1.9 -2.9 0.4
H -1.1 -2.5 -1.1
H -2.5 -1.5 -0.6
H -1.8 -0.8 2.9
H -0.7 0.6 2.7
H -2.2 0.5 1.8
H 1.6 -2.3 0.6
H 1.7 -1.3 2.0
H 0.7 -2.7 2.1

Bond lengths, start to saddle to product (Å; atoms in order): C3-O8 1.44, 2.22, 3.73; C9-F11 1.33, 1.68, 2.71; C1-F11 3.46, 1.93, 1.38